Isomers by computed energy, kcal/mol (gas phase, no zero-point energy; best shapes found; machine-learned potential, ±0.6 kcal/mol)

| isomer | energy |
|---|---|
| CC(C)N[Si](C)(N)O | 0.0 |
| CC(C)N(C)[SiH](N)O | 21.0 |
| CC(C)NO[SiH](C)N | 68.2 |
| CC(C)N(O)[SiH](C)N | 84.2 |
| [CH2-][SiH](N)[NH+](O)C(C)C | 130.4 |

| isomer | energy |
|---|---|
| C[C@@H]1C[C@](C)(N)C=C1O | 0.0 |
| CCCC(C)(N)C=C=O | 12.8 |
| C[C@@H]1C[C@]2(C)N[C@@H]2[C@H]1O | 17.1 |
| CC1=C([OH2+])[CH-]C(C)(N)C1 | 98.8 |